Calculated reactions, lowest barriers found (gas phase, electronic energies; reactants and products apart; closed-shell steps only; from a machine-learned potential)

product, barrier, reaction energy (eV)

Start: C=NC(=C)C1=CC=CC1=C
C=NC1=C2C=CC=C2CC1	1.48 ± 0.03	-0.65 ± 0.03  (ring closure (ring of 5))

Start: CC[C@H](CO)[C@@H](Cl)CC
CC/C=C(\CC)CO.Cl	2.38 ± 0.03	+0.77 ± 0.03  (loss of hydrogen chloride)
C=C(CC)C(Cl)CC.O	3.02 ± 0.03	+0.41 ± 0.03  (loss of water)
C=O.CCCC(Cl)CC	4.01 ± 0.03	+0.79 ± 0.03  (loss of formaldehyde)

Start: C=C=C=NCCl.C[C@H](O)[C@H](S)Cl
C[C@H](O)[C@@H](Cl)SCC#CNCCl	1.52 ± 0.04	-1.12 ± 0.04  (addition)
CC(=C=NCCl)O[C@@H](C)[C@H](S)Cl	2.30 ± 0.04	-1.19 ± 0.04  (addition)

Start: N[C@H]1CCS[C@@H]1Cl
[NH3+]C1CCS[C-]1Cl	2.94 ± 0.02	+2.53 ± 0.02  ([1,3] hydrogen shift)
ClC1C=CCS1.N	3.08 ± 0.02	+0.69 ± 0.02  (loss of ammonia)
NC(C=S)CCCl	3.29 ± 0.09	+0.79 ± 0.02
C=C[C@H](N)[C@H](S)Cl	3.55 ± 0.09	+0.86 ± 0.02

Start: BOC(=C)C(=O)N=O
C=C1O[BH2-][N+](=O)C1=O	0.15 ± 0.09	-0.34 ± 0.09  (ring closure (ring of 5))
C=C1OBOC1N=O	1.47 ± 0.09	-2.20 ± 0.09

Start: CC[C@H](S)[C@](O)(Br)NP
Br.CCC(S)C(=O)NP	0.38 ± 0.03	-0.07 ± 0.03  (loss of hydrogen bromide)
CCC(S)C(=O)Br.NP	1.95 ± 0.03	+0.47 ± 0.03
CC/C(S)=C(/Br)NP.O	3.27 ± 0.03	+0.94 ± 0.03  (loss of water)